Calculated reactions (electronic energies, gas phase; products apart; closed-shell steps only; machine-learned potential)

C=C[CH2:1]/C(CC(C)C)=[N:2]/F → C=C/[CH:1]=C(\CC(C)C)[NH:2]F ([1,3] hydrogen shift): broken C1-H3; formed N2-H3; ΔE +10.1 ± 0.7 kcal/mol   barrier 59.9 ± 0.7 kcal/mol

C=C[CH2:1]/[C:2](CC(C)C)=[N:3]/[F:4] → C=C[CH2:1]/[N:3]=[C:2](\CC(C)C)[F:4] (rearrangement): broken C1-C2, N3-F4; formed C1-N3, C2-F4; ΔE -35.6 ± 0.7 kcal/mol   barrier 62.3 ± 0.7 kcal/mol

C=CC/[C:1]([CH2:2]C(C)C)=[N:3]/[F:4] → C=CC[C:1]#[N:3].CC(C)[CH2:2][F:4] (fragmentation): broken C1-C2, N3-F4; formed C2-F4; ΔE -28.4 ± 0.7 kcal/mol   barrier 81.0 ± 0.7 kcal/mol

* * *

Fc1ccc([C@H]2CN2[C@@H:1]2[CH2:2][O:3]2)cc1 → Fc1ccc(C2CN2[CH2:1][CH:2]=[O:3])cc1 (rearrangement): broken C1-O3, C2-H4; formed C1-H4; ΔE -16.4 ± 0.9 kcal/mol   barrier 51.9 ± 0.9 kcal/mol

Fc1ccc([C@H]2CN2[C@@H:1]2[CH2:2][O:3]2)cc1 → Fc1ccc(C2CN2[C:1]([CH3:2])=[O:3])cc1 (rearrangement): broken C1-H4, C2-O3; formed C2-H4; ΔE -35.0 ± 0.9 kcal/mol   barrier 61.4 ± 2.2 kcal/mol

Fc1ccc([C@H:2]2C[N:1]2[C@@H:3]2CO2)[cH:4]c1 → FC1=C[CH2:4]/C(=[CH:2]/C/[N:1]=[C:3]2\CO2)C=C1 (rearrangement): broken N1-C2, C3-H5; formed C4-H5; ΔE +23.8 ± 0.9 kcal/mol   barrier 73.8 ± 1.0 kcal/mol

* * *

C#C[C:1](C[PH:3]O)=[NH:2] → C#C[C:1]1([NH2:2])C[P:3]1O (rearrangement): broken P3-H4; formed C1-P3, N2-H4; ΔE -0.4 ± 0.5 kcal/mol   barrier 41.3 ± 0.5 kcal/mol

N=C(CP[OH:3])[C:2]#[CH:1] → N=C1CP[O:3][C:2]1=[CH2:1] (rearrangement): broken O3-H4; formed C1-H4, C2-O3; ΔE -25.4 ± 0.5 kcal/mol   barrier 59.8 ± 0.5 kcal/mol

C#CC(=[NH:1])[CH2:2]PO → C#C/C([NH2:1])=[CH:2]/PO ([1,3] hydrogen shift): broken C2-H3; formed N1-H3; ΔE -0.6 ± 0.5 kcal/mol   barrier 61.6 ± 0.5 kcal/mol

* * *

NCC1[CH2:1][N:2]1c1ccc(F)c[cH:3]1 → NC[C@@H]1[CH2:1][C@H:3]2C=C(F)C=CC2=[N:2]1 ([1,3] shift of a group): broken C1-N2; formed C1-C3; ΔE -4.9 ± 0.9 kcal/mol   barrier 60.9 ± 2.2 kcal/mol

NC[CH:3]1[CH2:1][N:2]1c1ccc(F)c[cH:4]1 → NC[C:3](=[CH2:1])/[N:2]=C1/C=CC(F)=C[CH2:4]1 (rearrangement): broken C1-N2, C3-H5; formed C4-H5; ΔE +12.5 ± 0.8 kcal/mol   barrier 66.0 ± 0.8 kcal/mol

N[CH2:4][CH:2]1C[N:1]1c1ccc(F)c[cH:3]1 → N/[CH:4]=[CH:2]\C/[N:1]=C1\C=CC(F)=C[CH2:3]1 (rearrangement): broken N1-C2, C4-H5; formed C3-H5; ΔE +13.1 ± 0.9 kcal/mol   barrier 68.4 ± 0.8 kcal/mol

Fc1cc[c:1](N2CC2C[NH2:3])[cH:2]c1 → FC1=C[CH2:2][C@:1]2(C=C1)N1C[C@H]1C[NH:3]2 (rearrangement): broken N3-H4; formed C1-N3, C2-H4; ΔE +20.2 ± 0.9 kcal/mol   barrier 83.9 ± 2.2 kcal/mol

NC[CH:2]1C[N:1]1c1cc[c:3](F)cc1 → NC[CH:2]1C[N:1]=C2C=C[C:3]1(F)C=C2 ([1,5] shift of a group): broken N1-C2; formed C2-C3; ΔE +47.3 ± 0.9 kcal/mol   barrier 89.7 ± 2.2 kcal/mol